Easiest reactions found, calculated (gas phase, electronic energies; products apart; closed-shell steps only)

ClC(Br)C1CC1
→ Br.ClC=C1CC1: barrier 2.51 ± 0.02 eV, energy change 1.26 ± 0.02 eV
→ BrC=C1CC1.Cl: barrier 2.75 ± 0.02 eV, energy change 1.19 ± 0.02 eV
→ C=C(C)C(Cl)Br: barrier 3.18 ± 0.09 eV, energy change -0.33 ± 0.02 eV
→ Cl[C@@H]1C[C@H]1CBr: barrier 3.20 ± 0.02 eV, energy change -0.03 ± 0.02 eV

N#CC[C@H]1CC[C@@H](S)CC1
→ N#CCC1CC=CCC1.S: barrier 3.10 ± 0.03 eV, energy change 0.88 ± 0.03 eV
→ C=C=N.SC1CC=CCC1: barrier 3.31 ± 0.03 eV, energy change 2.18 ± 0.03 eV
→ CCC(CC#N)CCC=S: barrier 3.56 ± 0.03 eV, energy change 0.94 ± 0.03 eV
→ S[C@@H]1CC[C@@H]2C[C]N[C@H]1C2: barrier 4.21 ± 0.03 eV, energy change 1.70 ± 0.03 eV
→ C[C@]1(C#N)CC[C@@H](S)CC1: barrier 4.22 ± 0.03 eV, energy change -0.10 ± 0.03 eV
→ N=C=C[C@H]1CC[C@@H](S)CC1: barrier 4.30 ± 0.03 eV, energy change 1.20 ± 0.03 eV

N[C@H]1CC[C@@H](c2ccc(F)cc2)CC1
→ Fc1ccc(C2CC=CCC2)cc1.N: barrier 3.36 ± 0.04 eV, energy change 0.66 ± 0.04 eV
→ CCC(CCC=N)c1ccc(F)cc1: barrier 4.71 ± 0.04 eV, energy change 0.74 ± 0.04 eV

CC(=O)C[C@H]1CC[C@@H](OC(F)(F)F)CC1
→ C=C(O)C[C@H]1CC[C@@H](OC(F)(F)F)CC1: barrier 3.28 ± 0.05 eV, energy change 0.54 ± 0.05 eV
→ CCC(C/C=C\OC(F)(F)F)CC(C)=O: barrier 4.46 ± 0.10 eV, energy change 1.05 ± 0.05 eV